Calculated reactions and barriers (gas phase, electronic energies; reactants and products apart; closed-shell steps only; from a machine-learned potential)

reactant: CN[CH:1]1C=C(C)[CH2:2]1
product: CN/[CH:1]=C/C(C)=[CH2:2]
bonds: broken C1-C2
barrier: 104 ± 2 kJ/mol
reaction energy: -61 ± 2 kJ/mol

reactant: CN[CH:1]1C=C(C)[CH2:2]1
product: CN/[CH:1]=C\C(C)=[CH2:2]
bonds: broken C1-C2
barrier: 157 ± 2 kJ/mol
reaction energy: -50 ± 2 kJ/mol

reactant: C[C:4]1=C[CH:3]([NH:2][CH3:1])C1
product: C[CH:4]1C=[CH:3]C1.[CH2:1]=[NH:2]
bonds: broken C1-H5, N2-C3; formed C4-H5
barrier: 228 ± 2 kJ/mol
reaction energy: 87 ± 2 kJ/mol

reactant: CC1=[CH:3][CH:2]([NH:1]C)C1
product: CC(C/[CH:2]=[N:1]\C)=[CH2:3]
bonds: broken N1-H4, C2-C3; formed C3-H4
barrier: 324 ± 9 kJ/mol
reaction energy: -41 ± 2 kJ/mol

reactant: O[CH:2]([BH2:1])[F:3]
product: O[CH2:2][BH:1][F:3]
bonds: broken B1-H4, C2-F3; formed B1-F3, C2-H4
barrier: 10 ± 1 kJ/mol
reaction energy: -211 ± 1 kJ/mol

reactant: FC([BH2:1])[OH:2]
product: FC1[BH:1][O:2]1.[H:3][H:4]
bonds: broken B1-H3, O2-H4; formed B1-O2, H3-H4
barrier: 147 ± 1 kJ/mol
reaction energy: 31 ± 1 kJ/mol

reactant: O[CH:2]([BH2:1])[F:3]
product: O[CH:2]=[BH:1].[FH:3]
bonds: broken B1-H4, C2-F3; formed F3-H4
barrier: 305 ± 1 kJ/mol
reaction energy: 156 ± 1 kJ/mol

reactant: C=C=C(CN)C(=[S:1])[O:2][NH:3][CH3:4]
product: C=C=C(CN)C([SH:1])=[O:2].[NH:3]=[CH2:4]
bonds: broken O2-N3, C4-H5; formed S1-H5
barrier: 142 ± 3 kJ/mol
reaction energy: -88 ± 3 kJ/mol

reactant: CNOC(C(CN)=[C:2]=[CH2:1])=[S:3]
product: CNOc1c(CN)[cH:2][cH:1][s:3]1
bonds: broken C1-H4; formed C1-S3, C2-H4
barrier: 198 ± 3 kJ/mol
reaction energy: -121 ± 3 kJ/mol

reactant: C=C=C(CN)C(=S)[O:1][NH:2][CH3:3]
product: C=C=C(CN)C(=S)[OH:1].[NH:2]=[CH2:3]
bonds: broken O1-N2, C3-H4; formed O1-H4
barrier: 235 ± 3 kJ/mol
reaction energy: -82 ± 3 kJ/mol

reactant: CC/C(=c1\[nH]cnc1=[CH2:1])[CH3:2]
product: CCC(c1[nH]cnc1[CH3:1])=[CH2:2]
bonds: broken C2-H3; formed C1-H3
barrier: 124 ± 3 kJ/mol
reaction energy: -64 ± 3 kJ/mol

reactant: CC/C(C)=c1/c(=[CH2:1])nc[nH:2]1
product: CC/C(C)=C1/C([CH3:1])=NC=[N:2]1
bonds: broken N2-H3; formed C1-H3
barrier: 368 ± 3 kJ/mol
reaction energy: -31 ± 3 kJ/mol

reactant: C/C(=C\Br)[CH:1](F)[C:2](=O)[F:3]
product: C/C(=C\Br)[C:1](F)=[C:2]=O.[FH:3]
bonds: broken C1-H4, C2-F3; formed F3-H4
barrier: 282 ± 3 kJ/mol
reaction energy: 152 ± 3 kJ/mol

reactant: C/[C:1](=[CH:2]\Br)[CH:3](F)C(=O)F
product: C[C@H:1]1[C@H:2](Br)[C@:3]1(F)C(=O)F
bonds: broken C3-H4; formed C1-H4, C2-C3
barrier: 293 ± 3 kJ/mol
reaction energy: 35 ± 3 kJ/mol

reactant: FC(/C([CH3:1])=[CH:2]/Br)[C:3](F)=[O:4]
product: F[C@@H]1C(=[CH2:1])[C@@H:2](Br)[C@@:3]1(F)[OH:4]
bonds: broken C1-H5; formed C2-C3, O4-H5
barrier: 313 ± 3 kJ/mol
reaction energy: 85 ± 3 kJ/mol

reactant: C/C(=[CH:1]\Br)[CH:2](F)[C:3](=O)[F:4]
product: C/C([C:1]Br)=[CH:2]\F.[FH:4].[O+]#[C-:3]
bonds: broken C1-H5, C2-C3, C3-F4; formed F4-H5
barrier: 316 ± 3 kJ/mol
reaction energy: 321 ± 3 kJ/mol

reactant: C/C(=C\Br)[CH:1](F)C(F)=[O:2]
product: CC(=C\Br)/[C:1](F)=C(/F)[OH:2]
bonds: broken C1-H3; formed O2-H3
barrier: 330 ± 3 kJ/mol
reaction energy: 91 ± 3 kJ/mol

reactant: NC([OH:1])=[C:2]=CO.S=COC[CH:4]=[CH2:3]
product: NC(=[O:1])/[C:2](=C/O)[CH2:3][CH2:4]COC=S
bonds: broken O1-H5; formed C2-C3, H5-C4
barrier: 64 ± 4 kJ/mol
reaction energy: -279 ± 4 kJ/mol